Lowest calculated barriers found (electronic energies, gas phase; relative to separate molecules; products apart, ions in contact; closed-shell steps only)

# CC(C)C(C)(Cl)N1CN1
- CC(C)=C(C)N1CN1.Cl: ΔE = 86 ± 3 kJ/mol, activation energy 155 ± 3 kJ/mol  (loss of hydrogen chloride)
- [CH2-]/[NH+]=N/C(C)(Cl)C(C)C: ΔE = 9 ± 3 kJ/mol, activation energy 181 ± 3 kJ/mol  (ring opening)

# CN/N=C(\OC)C(C)=O
- C=C(O)/C(=N/NC)OC: ΔE = 51 ± 3 kJ/mol, activation energy 292 ± 3 kJ/mol  ([1,3] hydrogen shift)
- C=[NH+]N/C(OC)=C(\C)[O-]: ΔE = 253 ± 9 kJ/mol, activation energy 316 ± 3 kJ/mol  ([1,3] hydrogen shift)
- C=C([O-])C(/N=[NH+]/C)OC: ΔE = 272 ± 9 kJ/mol, activation energy 343 ± 3 kJ/mol  ([1,3] hydrogen shift)
- C=O.CN/N=C/C(C)=O: ΔE = 65 ± 3 kJ/mol, activation energy 382 ± 3 kJ/mol  (loss of formaldehyde)

# C=C/C(C)=C\Cl.N=C1OCC1O
- CC1=CC[C@]2(N[C@@H]1Cl)OC[C@@H]2O: ΔE = -121 ± 4 kJ/mol, activation energy 163 ± 4 kJ/mol  ([4+2] cycloaddition)
- C/C(=C/Cl)C(C)NC1=C(O)CO1: ΔE = 12 ± 4 kJ/mol, activation energy 180 ± 9 kJ/mol  (addition)

# C=C(CN)CC(=O)C(C)Cl
- C=CC(=O)CC(=C)CN.Cl: ΔE = 85 ± 3 kJ/mol, activation energy 260 ± 3 kJ/mol  (loss of hydrogen chloride)
- C[C@H](Cl)[C@H]1C/C(=C\N)CO1: ΔE = 2 ± 3 kJ/mol, activation energy 263 ± 3 kJ/mol
- C[C@]1(CN)CC(=O)[C@@]1(C)Cl: ΔE = 4 ± 3 kJ/mol, activation energy 267 ± 9 kJ/mol
- C=C(/C=C(/O)C(C)Cl)CN: ΔE = 43 ± 3 kJ/mol, activation energy 291 ± 3 kJ/mol  ([1,3] hydrogen shift)
- C[C@H](Cl)[C@@H]1C=C(CN)CO1: ΔE = 17 ± 3 kJ/mol, activation energy 304 ± 9 kJ/mol
- C=C(CN)CC=O.C=CCl: ΔE = 140 ± 3 kJ/mol, activation energy 372 ± 3 kJ/mol
- C[C@]1(CN)CC(=O)[C@H](Cl)C1: ΔE = -58 ± 3 kJ/mol, activation energy 391 ± 3 kJ/mol
- C=CCC(=O)C(C)Cl.C=N: ΔE = 110 ± 3 kJ/mol, activation energy 454 ± 3 kJ/mol

# Cc1ccc(CSSCCl)cc1
- Cc1ccc(C=S)cc1.SCCl: ΔE = 105 ± 4 kJ/mol, activation energy 292 ± 4 kJ/mol
- CC1=CC[C@]2(C=C1)CSS[C@H]2Cl: ΔE = 79 ± 4 kJ/mol, activation energy 311 ± 10 kJ/mol
- CC1=CCC2=C[C@H]1[C@H](Cl)SSC2: ΔE = 148 ± 4 kJ/mol, activation energy 335 ± 4 kJ/mol
- CC1=C=CC(CSSCCl)=CC1: ΔE = 317 ± 4 kJ/mol, activation energy 465 ± 4 kJ/mol  ([1,5] hydrogen shift)

# CC(=O)[S+](C)C1=CC1
- C=C/C(C)=[S+]/C(C)=O: ΔE = -185 ± 2 kJ/mol, activation energy 223 ± 2 kJ/mol
- C.CC(=O)[S+]=C1C=C1: ΔE = -45 ± 2 kJ/mol, activation energy 264 ± 9 kJ/mol  (loss of methane)
- C/[S+]=C(/C)O.C1=CC=1: ΔE = 104 ± 2 kJ/mol, activation energy 273 ± 3 kJ/mol